Computed reactions, easiest found (electronic energies, gas phase; products apart; closed-shell steps only)

Reactions of CC(C)CC=C(N)N
* CC(C)C/C=C(\[NH-])[NH3+], energy change 43 ± 1 kcal/mol   barrier 54 ± 1 kcal/mol  ([1,3] hydrogen shift)
* CC(C)C/C=C(/[NH-])[NH3+], energy change 45 ± 1 kcal/mol   barrier 55 ± 1 kcal/mol  ([1,3] hydrogen shift)
* C=CC.C=CC(N)N, energy change 35 ± 1 kcal/mol   barrier 70 ± 1 kcal/mol  (loss of propene)
* CC(C)C/[C-]=C(\N)[NH3+], energy change 73 ± 1 kcal/mol   barrier 79 ± 1 kcal/mol  ([1,3] hydrogen shift)
Reactions of C=C[C@H]1C=C([SiH3])[C@@H]1C#N
* C=C/C=C\C([SiH3])=C/C#N, energy change -11 ± 1 kcal/mol   barrier 34 ± 1 kcal/mol  (ring opening)
* C[C@@H]1[C@@H]2C(C#N)=C([SiH3])[C@H]12, energy change 13 ± 1 kcal/mol   barrier 60 ± 1 kcal/mol
Reactions of CC(=O)[C@H]1N[C@@H]1Cl
* C/C([O-])=C/[NH+]=C/Cl, energy change 9 ± 1 kcal/mol   barrier 37 ± 1 kcal/mol  (ring opening)
* C/C(O)=C/N=C/Cl, energy change -8 ± 1 kcal/mol   barrier 44 ± 1 kcal/mol
* CC(=O)C1C=N1.Cl, energy change 26 ± 1 kcal/mol   barrier 55 ± 1 kcal/mol  (loss of hydrogen chloride)
* C[C@@]1(O)[C@@H]2[C@@H](Cl)N21, energy change 28 ± 1 kcal/mol   barrier 55 ± 1 kcal/mol
* CC(=O)C(Cl)C=N, energy change -11 ± 1 kcal/mol   barrier 60 ± 2 kcal/mol
* C/C(O)=C/N[C]Cl, energy change 26 ± 1 kcal/mol   barrier 61 ± 1 kcal/mol
* C=C(O)[C@H]1N[C@@H]1Cl, energy change 13 ± 1 kcal/mol   barrier 70 ± 1 kcal/mol  ([1,3] hydrogen shift)
* CC(=O)C1=CN1.Cl, energy change 59 ± 1 kcal/mol   barrier 71 ± 1 kcal/mol  (loss of hydrogen chloride)
* C/C(O)=C1\NC1Cl, energy change 24 ± 1 kcal/mol   barrier 71 ± 1 kcal/mol  ([1,3] hydrogen shift)
Reactions of O=C1[C@H](O)[C@]2(Cl)CO[C@H]1CO2
* O=C1C(O)=C(Cl)COC1CO, energy change -7 ± 1 kcal/mol   barrier 65 ± 1 kcal/mol
* O/C=C(\O)C1COC(Cl)=CO1, energy change 18 ± 1 kcal/mol   barrier 66 ± 1 kcal/mol
* O=C1[C@H](O)C(Cl)=CO[C@H]1CO, energy change 5 ± 1 kcal/mol   barrier 79 ± 1 kcal/mol
* OC1=C(O)[C@]2(Cl)CO[C@H]1CO2, energy change 9 ± 1 kcal/mol   barrier 81 ± 1 kcal/mol  ([1,3] hydrogen shift)
* O[C@@H]1[C@]2(Cl)C[O+]3[C-](CO2)[C@@]13O, energy change 67 ± 1 kcal/mol   barrier 82 ± 1 kcal/mol
Reactions of CC1(C)[C@H](CN)C[C@@H]1O
* CC(C)C(O)C/C=C/N, energy change -7 ± 1 kcal/mol   barrier 68 ± 2 kcal/mol
* C=C1CC(O)C1(C)C.N, energy change 15 ± 1 kcal/mol   barrier 73 ± 1 kcal/mol  (loss of ammonia)
* CC1(C)C=CC1CN.O, energy change 19 ± 1 kcal/mol   barrier 75 ± 1 kcal/mol  (loss of water)
* CC(C)C(CN)CC=O, energy change -9 ± 1 kcal/mol   barrier 77 ± 1 kcal/mol
* C=C(C)C(O)CCCN, energy change 0 ± 1 kcal/mol   barrier 97 ± 1 kcal/mol
Reactions of N/N=C/C/C=[O+]/[O-]
* N/N=C/CC1OO1, energy change -27 ± 1 kcal/mol   barrier 17 ± 1 kcal/mol  (ring closure (ring of 3))
* N=N[C@H]1C[C@@H]1OO, energy change -13 ± 1 kcal/mol   barrier 34 ± 1 kcal/mol
* N/N=C1/CC1OO, energy change -4 ± 1 kcal/mol   barrier 46 ± 1 kcal/mol